Computed reactions, easiest found (electronic energies, gas phase; reactants and products apart; closed-shell steps only; machine-learned potential)

reactant: COC=C=CCO
product: C#CCOC.C=O
barrier: 2.18 ± 0.01 eV
reaction energy: +1.02 ± 0.01 eV

reactant: COC=C=CCO
product: CO/C=C/CC=O
barrier: 2.19 ± 0.02 eV
reaction energy: -1.11 ± 0.01 eV

reactant: COC=C=CCO
product: C#CCCO.C=O
barrier: 2.30 ± 0.01 eV
reaction energy: +0.42 ± 0.01 eV

reactant: COC=C=CCO
product: C#CC(CO)OC
barrier: 2.96 ± 0.01 eV
reaction energy: +0.01 ± 0.01 eV

reactant: COC=C=CCO
product: C/C(C=O)=C/CO
barrier: 2.98 ± 0.01 eV
reaction energy: -1.51 ± 0.01 eV

reactant: COC=C=CCO
product: C=C=C=COC.O
barrier: 3.35 ± 0.01 eV
reaction energy: +0.66 ± 0.01 eV

reactant: COC=C=CCO
product: COCC1=CCO1
barrier: 3.60 ± 0.02 eV
reaction energy: +0.09 ± 0.01 eV

reactant: COC=C=CCO
product: C=C=COC.C=O
barrier: 4.00 ± 0.01 eV
reaction energy: +0.87 ± 0.01 eV

reactant: CCC=C=CC(F)(F)F
product: C#CCC(F)(F)F.C=C
barrier: 2.55 ± 0.03 eV
reaction energy: +1.20 ± 0.03 eV

reactant: CCC=C=CC(F)(F)F
product: CC/C=C(\F)C=C(F)F
barrier: 3.00 ± 0.03 eV
reaction energy: +0.10 ± 0.03 eV

reactant: CCC=C=CC(F)(F)F
product: CCC#CC=C(F)F.F
barrier: 3.27 ± 0.03 eV
reaction energy: +1.11 ± 0.03 eV

reactant: CCC=C=CC(F)(F)F
product: CCC=C=C=C(F)F.F
barrier: 3.59 ± 0.03 eV
reaction energy: +1.76 ± 0.03 eV

reactant: CP(C)C=C=CC#N
product: C#CCC#N.C=PC
barrier: 2.15 ± 0.02 eV
reaction energy: +1.64 ± 0.02 eV

reactant: CP(C)C=C=CC#N
product: CP(C)#C/C=C\C#N
barrier: 2.48 ± 0.03 eV
reaction energy: +1.25 ± 0.03 eV

reactant: CP(C)C=C=CC#N
product: [C-]#[N+]C=C=CP(C)C
barrier: 2.60 ± 0.02 eV
reaction energy: +1.08 ± 0.02 eV

reactant: CP(C)C=C=CC#N
product: CP(C)C#CC=C=N
barrier: 3.40 ± 0.02 eV
reaction energy: +0.93 ± 0.02 eV

reactant: CP(C)C=C=CC#N
product: C.C/P=C\C#CC#N
barrier: 3.50 ± 0.03 eV
reaction energy: +0.99 ± 0.02 eV

reactant: C[C@]1(F)CNC[C@H]1CF
product: CC1=CNCC1CF.F
barrier: 2.41 ± 0.03 eV
reaction energy: +0.47 ± 0.03 eV

reactant: C[C@]1(F)CNC[C@H]1CF
product: C=C1CNCC1(C)F.F
barrier: 2.68 ± 0.03 eV
reaction energy: +0.50 ± 0.03 eV

reactant: C[C@]1(F)CNC[C@H]1CF
product: CC1(F)C=CNC1.CF
barrier: 4.01 ± 0.09 eV
reaction energy: +0.89 ± 0.03 eV

reactant: C[C@]1(F)CNC[C@H]1CF
product: C=NC[C@@H](CF)[C@@H](C)F
barrier: 4.69 ± 0.03 eV
reaction energy: +0.58 ± 0.03 eV

reactant: C=CC(N)(C=N)CC#N
product: C=C=NC/C=C(/N)C=N
barrier: 1.87 ± 0.03 eV
reaction energy: +1.01 ± 0.03 eV

reactant: C=CC(N)(C=N)CC#N
product: C=C=N.C=CC(=N)C=N
barrier: 2.20 ± 0.03 eV
reaction energy: +1.85 ± 0.03 eV

reactant: C=CC(N)(C=N)CC#N
product: C=CC1(N)C=NC(=N)C1
barrier: 2.85 ± 0.03 eV
reaction energy: -0.10 ± 0.03 eV

reactant: C=CC(N)(C=N)CC#N
product: C=C=N.C=CC(N)=C=N
barrier: 3.31 ± 0.03 eV
reaction energy: +2.40 ± 0.03 eV

reactant: C=CC(N)(C=N)CC#N
product: C=CC(N)(C=N)C=C=N
barrier: 4.11 ± 0.03 eV
reaction energy: +1.18 ± 0.03 eV

reactant: C=CC(N)(C=N)CC#N
product: C=C.N#CCC(=N)C=N
barrier: 4.48 ± 0.03 eV
reaction energy: +0.76 ± 0.03 eV

reactant: C=CC(N)(C=N)CC#N
product: C=CC(=N)CC#N.C=N
barrier: 4.53 ± 0.03 eV
reaction energy: +0.92 ± 0.03 eV

reactant: C#CC(C)OP.C=C1NC12CO2
product: CC(=C=C[C@]1(C)N[C@@]12CO2)OP
barrier: 1.32 ± 0.04 eV
reaction energy: -1.80 ± 0.04 eV

reactant: C#CC(C)OP.C=C1NC12CO2
product: C#CC(C)OP.CC1=NC12CO2
barrier: 2.84 ± 0.04 eV
reaction energy: -0.40 ± 0.04 eV